Retro-[2+2] cycloaddition: 6 computed examples (gas phase, electronic energies; products apart; closed-shell steps only; from a machine-learned potential)

reaction energy, barrier in kcal/mol
CO[C@H]1C[C@@H](N(C)O)O1 | C=COC.CN(O)C=O | 0 ± 1 | 51 ± 1
CC#C[C@H]1C[C@@H](F)O1 | C=CC#CC.O=CF | -3 ± 1 | 52 ± 1
CC(=C=N)[C@H]1C[C@@H](C)S1 | C=CC.CC(=C=N)C=S | 20 ± 1 | 57 ± 2
C=C=C(O)[C@H]1C=N[C@]1(F)CC | C#N.C=C=C(O)/C=C(\F)CC | 2 ± 1 | 73 ± 1
CCC1CC(C)(C)P1OC | C=C(C)C.CC/C=P\OC | 26 ± 1 | 71 ± 2
Cl[C@H]1NC[C@H]1Br | C=CBr.N=CCl | 12 ± 1 | 61 ± 2